Computed reactions, easiest found (electronic energies, gas phase; relative to the pair in contact; products in contact; ±3 kJ/mol)

# C=C[O-].CS(=O)CC(=O)Cl

| product | barrier (kJ/mol) | reaction energy (kJ/mol) |
|---|---|---|
| C=CO.CS(=O)/C=C(/[O-])Cl | 1 | -39 |
| CC=O.CS(=O)/C=C(/[O-])Cl | 55 | -68 |

---

# CC(C)(C)CC(=O)Cl.[BH4-]

| product | barrier (kJ/mol) | reaction energy (kJ/mol) |
|---|---|---|
| B.CC(C)(C)CC=O.[Cl-] | 37 | -11 |
| B.CC(C)(C)C.[C-]#[O+].[Cl-] | 198 | -6 |

---

# CC(=O)[O-].O=C(Cl)Cc1ccco1

| product | barrier (kJ/mol) | reaction energy (kJ/mol) |
|---|---|---|
| CC(=O)OC(=O)Cc1ccco1.[Cl-] | 37 | -65 |
| CC(=O)O.[O-]/C(Cl)=C/c1ccco1 | 40 | 2 |
| CC(=O)O/C(=C/C=C\[O-])CC(=O)Cl | 226 | 80 |
| C=C1OC=CC1OC(C)=O.[C-]#[O+].[Cl-] | 228 | 100 |

---

# O=C(Cl)CF.[CH2-]C#N

| product | barrier (kJ/mol) | reaction energy (kJ/mol) |
|---|---|---|
| CC#N.[O-]/C(Cl)=C/F | 10 | -91 |
| N#CCCF.[C-]#[O+].[Cl-] | 134 | -211 |

---

# CC(=O)[O-].CN(C)CC(=O)Cl

| product | barrier (kJ/mol) | reaction energy (kJ/mol) |
|---|---|---|
| CC(=O)O.CN(C)/C=C(\[O-])Cl | 13 | -10 |
| CC(=O)O.CN(C)/C=C(/[O-])Cl | 23 | 17 |
| CC(=O)OCC(=O)N(C)C.[Cl-] | 165 | -133 |

---

# CCCC(=O)Cl.O=[N+]=O

| product | barrier (kJ/mol) | reaction energy (kJ/mol) |
|---|---|---|
| CCCC#[O+].O=[N+]([O-])Cl | 19 | -14 |

---

# C[S-].O=C(Cl)CC(F)F

| product | barrier (kJ/mol) | reaction energy (kJ/mol) |
|---|---|---|
| CS.[O-]/C(Cl)=C\C(F)F | 8 | -38 |
| C=S.O=CCC(F)F.[Cl-] | 89 | -8 |

---

# CC(=O)[O-].COCC(=O)Cl

| product | barrier (kJ/mol) | reaction energy (kJ/mol) |
|---|---|---|
| COCC(=O)OC(C)=O.[Cl-] | 4 | -76 |
| CC(=O)O.CO/C=C(\[O-])Cl | 37 | 26 |
| COC(C)=O.O=C(Cl)C[O-] | 289 | 59 |